Calculated reactions and barriers (electronic energies, gas phase; products apart; closed-shell steps only)

CC(C(=[O:1])[S:2][CH2:3][SH:4])C1NN1 → CC(C([OH:1])=[S:2])C1NN1.[CH2:3]=[S:4] (fragmentation): broken S2–C3, S4–H5; formed O1–H5; barrier 33.8 ± 0.7 kcal/mol   energy change 30.3 ± 0.7 kcal/mol

CC(C1NN1)[C:1](SC[SH:3])=[O:2] → CC(C1NN1)[C:1]1([OH:2])SC[S:3]1 (rearrangement): broken S3–H4; formed C1–S3, O2–H4; barrier 39.3 ± 0.7 kcal/mol   energy change 13.4 ± 0.7 kcal/mol

C[CH:1](C(SCS)=[O:2])[CH:3]1N[NH:4]1 → C/[CH:1]=C(\SCS)[OH:2].N1[CH:3]=[N:4]1 (fragmentation): broken C1–C3, N4–H5; formed O2–H5; barrier 62.9 ± 0.7 kcal/mol   energy change 56.9 ± 0.7 kcal/mol

CC(C1N[NH:3]1)[C:1](SCS)=[O:2] → C[C@@H]1[C@@H]2N[N:3]2[C@@:1]1(SCS)[OH:2] (rearrangement): broken N3–H4; formed C1–N3, O2–H4; barrier 75.3 ± 0.8 kcal/mol   energy change 22.4 ± 0.7 kcal/mol

C[CH:1](C(SCS)=[O:2])C1NN1 → C/[C:1](=C(\SCS)[OH:2])C1NN1 ([1,3] hydrogen shift): broken C1–H3; formed O2–H3; barrier 78.9 ± 0.7 kcal/mol   energy change 12.9 ± 0.7 kcal/mol

* * *

NCO[C:1]1([NH2:2])NCC[NH:3]1 → NCO[C:1](NCC[NH2:3])=[NH:2] (rearrangement): broken C1–N3, N2–H4; formed N3–H4; barrier 54.0 ± 0.6 kcal/mol   energy change -1.3 ± 0.6 kcal/mol

NCO[C:1]1([NH2:2])NCC[NH:3]1 → NCO[C:1]1=[N:3]CCN1.[NH3:2] (loss of ammonia): broken C1–N2, N3–H4; formed N2–H4; barrier 54.5 ± 0.6 kcal/mol   energy change 5.4 ± 0.6 kcal/mol

NC1([O:3][CH2:2][NH2:1])NCCN1 → NC1([OH:3])NCCN1.[NH:1]=[CH2:2] (fragmentation): broken N1–H4, C2–O3; formed O3–H4; barrier 58.4 ± 0.6 kcal/mol   energy change 16.5 ± 0.6 kcal/mol

NCO[C:1]1(N)[NH:2]CC[NH:3]1 → NCO/[C:1](N)=[N:3]/CC[NH2:2] (rearrangement): broken C1–N2, N3–H4; formed N2–H4; barrier 61.9 ± 0.6 kcal/mol   energy change -3.8 ± 0.6 kcal/mol

NC[O:1][C:2]1(N)NC[CH2:3]N1 → NC[OH:1].N[C@:2]12NC[C@H:3]1N2 (fragmentation): broken O1–C2, C3–H4; formed O1–H4, C2–C3; barrier 69.7 ± 0.6 kcal/mol   energy change 53.8 ± 0.6 kcal/mol

* * *

CN1C[NH:4][CH2:3][CH:2]1C(O)=[CH2:1] → CN(C[N:4]=[CH2:3])/[CH:2]=C(/O)[CH3:1] (rearrangement): broken C2–C3, N4–H5; formed C1–H5; barrier 57.9 ± 0.7 kcal/mol   energy change 17.6 ± 0.6 kcal/mol

OC(=[CH2:1])[CH:2]1CNC[N:3]1[CH3:4] → O/C([CH3:1])=[CH:2]/CNC[N:3]=[CH2:4] (rearrangement): broken C2–N3, C4–H5; formed C1–H5; barrier 59.2 ± 0.7 kcal/mol   energy change 13.3 ± 0.6 kcal/mol

C=C(O)C1C[NH:1][CH2:2][N:3]1C → C=C(O)C(C[N:1]=[CH2:2])[NH:3]C (rearrangement): broken N1–H4, C2–N3; formed N3–H4; barrier 65.5 ± 0.6 kcal/mol   energy change 9.4 ± 0.6 kcal/mol

CN1CNCC1[C:2](=[CH2:1])[OH:3] → CN1CNCC1[C:2]#[CH:1].[OH2:3] (loss of water): broken C1–H4, C2–O3; formed O3–H4; barrier 89.8 ± 0.6 kcal/mol   energy change 35.4 ± 0.6 kcal/mol

C=[C:1]([OH:2])[CH:3]1CNCN1C → C=[C:1]=[O:2].CN1CNC[CH2:3]1 (loss of ketene): broken C1–C3, O2–H4; formed C3–H4; barrier 94.6 ± 0.6 kcal/mol   energy change 22.5 ± 0.6 kcal/mol

C=C(O)[CH:1]1N(C)C[NH:3][CH2:2]1 → C=C(O)[CH2:1]N(C)C[N:3]=[CH2:2] (rearrangement): broken C1–C2, N3–H4; formed C1–H4; barrier 106.0 ± 0.6 kcal/mol   energy change 15.1 ± 0.6 kcal/mol

* * *

C/C(Br)=C1\SCS[NH:1][S:2]1 → C/C(Br)=C(\SC[S+]=[NH:1])[S-:2] (ring opening): broken N1–S2; barrier 41.0 ± 2.1 kcal/mol   energy change 40.3 ± 2.1 kcal/mol

C/[C:1](Br)=C1\SCS[NH:2][S:3]1 → C[C:1]1(Br)C(=[S:3])SCS[NH:2]1 ([1,3] shift of a group): broken N2–S3; formed C1–N2; barrier 44.5 ± 2.1 kcal/mol   energy change -8.4 ± 0.6 kcal/mol

C/[C:1](Br)=C1/SN[S:4][CH2:3][S:2]1 → C[C:1]1(Br)C(=[S:2])SN[S+:4]1[CH2-:3] ([2,3] sigmatropic shift): broken S2–C3; formed C1–S4; barrier 52.2 ± 0.6 kcal/mol   energy change 37.2 ± 0.7 kcal/mol

C1SNS/C(=[C:2](/[CH3:1])[Br:3])S1 → C1SNSC(=[C:2]=[CH2:1])S1.[BrH:3] (loss of hydrogen bromide): broken C1–H4, C2–Br3; formed Br3–H4; barrier 67.5 ± 0.7 kcal/mol   energy change 35.0 ± 0.6 kcal/mol

C/[C:1](Br)=[C:2]1\SCS[NH:3]S1 → C[C@H:1](Br)[C@:2]12SCS[N:3]1S2 (rearrangement): broken N3–H4; formed C1–H4, C2–N3; barrier 77.2 ± 0.7 kcal/mol   energy change 3.1 ± 0.6 kcal/mol

* * *

CC[C@]1(CCl)[C@@:1](CC)([CH3:2])[O:3]1 → CCC(CCl)([C:1](CC)=[CH2:2])[OH:3] (rearrangement): broken C1–O3, C2–H4; formed O3–H4; barrier 58.6 ± 0.7 kcal/mol   energy change -6.6 ± 0.7 kcal/mol

CC[C@]1(CCl)[C@:2](C)([CH2:1]C)[O:3]1 → CCC(CCl)(/[C:2](C)=[CH:1]/C)[OH:3] (rearrangement): broken C1–H4, C2–O3; formed O3–H4; barrier 59.5 ± 0.7 kcal/mol   energy change -9.3 ± 0.7 kcal/mol

CC[C@:1]1(C)[O:2][C@@:3]1(CC)[CH2:4]Cl → CC[C:1](C)([C:3](CC)=[O:2])[CH2:4]Cl (rearrangement): broken C1–O2, C3–C4; formed C1–C4; barrier 65.5 ± 0.7 kcal/mol   energy change -21.3 ± 0.7 kcal/mol

CC[C@]1(C)[O:1][C@@:2]1(CC)[CH2:3]Cl → CCC(C)([OH:1])/[C:2](CC)=[CH:3]\Cl (rearrangement): broken O1–C2, C3–H4; formed O1–H4; barrier 66.6 ± 0.7 kcal/mol   energy change -5.4 ± 0.7 kcal/mol

CC[C@]1(C)[O:1][C@:2]1(CCl)[CH2:3]C → CCC(C)([OH:1])/[C:2](CCl)=[CH:3]\C (rearrangement): broken O1–C2, C3–H4; formed O1–H4; barrier 66.9 ± 0.7 kcal/mol   energy change -6.7 ± 0.7 kcal/mol

CC[C@]1(CCl)[C@:2](C)(C[CH3:1])[O:3]1 → CCC(CCl)([C:2]1(C)C[CH2:1]1)[OH:3] (rearrangement): broken C1–H4, C2–O3; formed C1–C2, O3–H4; barrier 72.3 ± 0.7 kcal/mol   energy change 0.3 ± 0.7 kcal/mol

* * *

C#CC([SH:1])[NH:2]C → C#CC([S-:1])[NH2+:2]C ([1,3] hydrogen shift): broken S1–H3; formed N2–H3; barrier 29.3 ± 0.4 kcal/mol   energy change 18.2 ± 0.4 kcal/mol

C#C[CH:1]([SH:2])[NH:3]C → C#C/[CH:1]=[N:3]\C.[SH2:2] (loss of hydrogen sulfide): broken C1–S2, N3–H4; formed S2–H4; barrier 36.0 ± 0.4 kcal/mol   energy change 12.5 ± 0.4 kcal/mol

S[CH:2](C#[CH:1])[NH:3][CH3:4] → S[CH:2]=C=[CH2:1].[NH:3]=[CH2:4] (fragmentation): broken C2–N3, C4–H5; formed C1–H5; barrier 45.9 ± 0.4 kcal/mol   energy change 14.5 ± 0.4 kcal/mol

C[NH:2]C(S)C#[CH:1] → C[NH+:2]1C(S)[C-]=[CH:1]1 (ring closure (ring of 4)): formed C1–N2; barrier 59.3 ± 0.4 kcal/mol   energy change 51.7 ± 0.4 kcal/mol

C#[C:1][CH:2](NC)[SH:3] → C#[CH:1].CN[CH:2]=[S:3] (loss of acetylene): broken C1–C2, S3–H4; formed C1–H4; barrier 61.7 ± 0.4 kcal/mol   energy change 4.0 ± 0.4 kcal/mol

CNC([C:2]#[CH:1])[SH:3] → CNC1[C:2](=[CH2:1])[S:3]1 (rearrangement): broken S3–H4; formed C1–H4, C2–S3; barrier 62.5 ± 0.4 kcal/mol   energy change -16.5 ± 0.4 kcal/mol

* * *

C=C=C=C(S)C1=C[S:1][CH2:2]C=C1 → C=C=C=C(S)/C(C=[S:1])=C/C=[CH2:2] (ring opening): broken S1–C2; barrier 33.1 ± 0.8 kcal/mol   energy change 20.8 ± 0.8 kcal/mol

C(=C=[CH2:1])=C(C1=CSCC=C1)[SH:2] → C(#C[CH3:1])C(C1=CSCC=C1)=[S:2] ([1,5] hydrogen shift): broken S2–H3; formed C1–H3; barrier 39.2 ± 0.8 kcal/mol   energy change -15.3 ± 0.8 kcal/mol

SC(=C=C=[CH2:1])C1=[CH:2]SCC=C1 → SC1=C2C=CCS[CH:2]2[CH2:1]C#C1 (ring closure (ring of 6)): formed C1–C2; barrier 43.5 ± 0.8 kcal/mol   energy change 19.2 ± 0.8 kcal/mol

S[C:2](=C=C=[CH2:1])C1=CSC[CH:3]=[CH:4]1 → S[C@@:2]12C#C[CH2:1][C@H:3]3CSC=C1[C@@H:4]23 (rearrangement): formed C1–C3, C2–C4; barrier 60.9 ± 0.8 kcal/mol   energy change 46.7 ± 0.8 kcal/mol

* * *

C=[C:1]=C(N)[C:2](CC)(CC)[O:3][CH3:4] → C=[CH:1]C(N)=[C:2](CC)CC.[O:3]=[CH2:4] (loss of formaldehyde): broken C2–O3, C4–H5; formed C1–H5; barrier 48.7 ± 0.8 kcal/mol   energy change -4.6 ± 0.8 kcal/mol

CC[C:3](OC)([C:2](N)=C=[CH2:1])[CH2:4]C → CC/[C:3](OC)=[CH:4]/C.N[C:2]#C[CH3:1] (fragmentation): broken C2–C3, C4–H5; formed C1–H5; barrier 65.4 ± 0.8 kcal/mol   energy change 24.6 ± 0.8 kcal/mol